Computed reactions and their energies (gas phase, electronic energies; relative to separate molecules; products apart, ions in contact; closed-shell steps only; ±0.7 kcal/mol)

# C[C@H]1CCC[C@@]1(C)PN

| product | reaction energy (kcal/mol) | kind |
|---|---|---|
| C[C@H]1CCC[C@@H]1C.N=P | 31.2 |  |
| CCCC(C)/C(C)=P/N | 9.8 |  |
| C=CC(C)(CCC)PN | 16.5 |  |

* * *

# CCCC1=CN(P)O1.CN1N=C1CO

| product | reaction energy (kcal/mol) | kind |
|---|---|---|
| CCC[C@H]1ON(P)[C@@H]1OCC1=NN1C | -17.0 | addition |

* * *

# O[C@H]1CC[C@@H](F)C1

| product | reaction energy (kcal/mol) | kind |
|---|---|---|
| F.OC1C=CCC1 | 14.5 | loss of hydrogen fluoride |
| F.OC1CC=CC1 | 14.2 | loss of hydrogen fluoride |
| FC1C=CCC1.O | 12.9 | loss of water |
| FC1CC=CC1.O | 12.8 | loss of water |
| CC(F)CCC=O | 4.2 |  |
| CCC(F)CC=O | 6.9 |  |
| O=C1CCC(F)C1.[H][H] | 20.1 | loss of hydrogen |

* * *

# CC[C@H]1CCCN[C@]1(O)SC

| product | reaction energy (kcal/mol) | kind |
|---|---|---|
| CCC(CCCN)C(=O)SC | -0.7 |  |
| CCC1CCCN=C1O.CS | 7.9 | loss of methanethiol |
| CCC1CCCN=C1SC.O | 6.5 | loss of water |
| C=CC[C@H](CC)[C@@](N)(O)SC | 17.0 |  |
| C=NC(O)(SC)C(CC)CC | 20.2 |  |
| CCCCCC/N=C(\O)SC | 9.6 |  |

* * *

# CC#CC1=C(CCCl)CC1

| product | reaction energy (kcal/mol) | kind |
|---|---|---|
| C=C(C#CC)C(=C)CCCl | -5.2 | ring opening |
| CC=C=C1CC/C1=C/CCl | 2.7 | [1,5] hydrogen shift |
| CC=C=C1CC[C@]12C[C@@H]2Cl | 13.1 |  |

* * *

# CCC1=C(NC)CNNC1

| product | reaction energy (kcal/mol) | kind |
|---|---|---|
| C=C(NC)C(CC)CN=N | 5.8 |  |
| C=C(CC)C(CN=N)NC | 11.3 |  |
| CC/C(CN)=C(/C=N)NC | -12.9 |  |
| CC/C(C)=C(/CN=N)NC | 9.6 |  |
| CCC1CNNC/C1=N\C | 0.1 | [1,3] hydrogen shift |
| CC/C(C=N)=C(/CN)NC | -16.6 |  |

* * *

# COCC/[O+]=C/CCl

| product | reaction energy (kcal/mol) | kind |
|---|---|---|
| C=[O+]CCOCCCl | 1.1 | [1,6] hydrogen shift |
| ClCC[O+]1CCOC1 | -2.3 |  |
| C[O+]1CC1.O=CCCl | 21.3 |  |
| C[O+]1CCOCC1Cl | -1.3 |  |
| COCC[O+]1CC1Cl | 24.4 |  |

* * *

# C=C(OC)C1(C)NCCSS1

| product | reaction energy (kcal/mol) | kind |
|---|---|---|
| C=C(OC)/C(C)=N/CCSS | 13.0 |  |
| CO/C(C)=C(\C)SSCC=N | 7.9 |  |
| CCC(=O)C1(C)NCCSS1 | -21.8 | [1,3] shift of a group |
| C#CC1(C)NCCSS1.CO | 36.5 | loss of methanol |